Easiest reactions found, calculated (gas phase, no zero-point energy; products apart; closed-shell steps only; machine-learned potential)

C=C[C@@](C)(O)[C@@H]1OC[C@H]1C
→ C=CC(C)(O)/C=C/C.C=O: barrier 62.2 ± 0.4 kcal/mol, ΔE = +14.7 ± 0.4 kcal/mol  (retro-[2+2] cycloaddition)
→ C/C=C(/C)O.CC1=COC1: barrier 62.2 ± 0.4 kcal/mol, ΔE = +27.2 ± 0.4 kcal/mol
→ C=CC.C=CC(C)(O)C=O: barrier 65.2 ± 0.4 kcal/mol, ΔE = +7.2 ± 0.4 kcal/mol  (retro-[2+2] cycloaddition)
→ C=C/C(C)=C1/OCC1C.O: barrier 73.6 ± 0.4 kcal/mol, ΔE = +6.9 ± 0.4 kcal/mol  (loss of water)
→ C=C[C@@](C)(O)[C@@H]1[OH+]C[C-]1C: barrier 95.1 ± 0.4 kcal/mol, ΔE = +93.6 ± 0.5 kcal/mol  (hydrogen shift)

---

CC1(C)CCCC(C)(F)C1
→ CC1=CCCC(C)(C)C1.F: barrier 58.8 ± 0.7 kcal/mol, ΔE = +15.3 ± 0.7 kcal/mol  (loss of hydrogen fluoride)
→ CC1=CC(C)(C)CCC1.F: barrier 59.3 ± 0.7 kcal/mol, ΔE = +16.0 ± 0.7 kcal/mol  (loss of hydrogen fluoride)
→ C=C1CCCC(C)(C)C1.F: barrier 63.1 ± 0.7 kcal/mol, ΔE = +17.4 ± 0.7 kcal/mol  (loss of hydrogen fluoride)
→ C=C(C)CC(C)(F)CCC: barrier 113.4 ± 0.7 kcal/mol, ΔE = +21.2 ± 0.7 kcal/mol
→ C=C(F)CC(C)(C)CCC: barrier 120.5 ± 0.7 kcal/mol, ΔE = +26.1 ± 0.7 kcal/mol
→ C=C(F)CCCC(C)(C)C: barrier 122.5 ± 0.7 kcal/mol, ΔE = +24.9 ± 0.7 kcal/mol

---

CC1C[BH-]([N+]2=C(F)C2CO)C1F
→ C[C@@H]1CBN=C(F)[C@@H](CO)[C@@H]1F: barrier 25.8 ± 0.9 kcal/mol, ΔE = -81.1 ± 0.8 kcal/mol

---

N[C@@H]1C[C@@H](O)CO1
→ N=CCC(O)CO: barrier 54.4 ± 0.5 kcal/mol, ΔE = +6.1 ± 0.5 kcal/mol
→ N/C=C\C(O)CO: barrier 71.5 ± 0.5 kcal/mol, ΔE = +8.8 ± 0.5 kcal/mol
→ NC1CC=CO1.O: barrier 78.5 ± 0.5 kcal/mol, ΔE = +8.9 ± 0.5 kcal/mol  (loss of water)
→ COC(N)CC=O: barrier 87.7 ± 0.5 kcal/mol, ΔE = +9.7 ± 0.5 kcal/mol
→ CC(N)OCC=O: barrier 90.3 ± 0.5 kcal/mol, ΔE = +8.8 ± 0.5 kcal/mol
→ CC(O)COC=N: barrier 97.7 ± 0.5 kcal/mol, ΔE = +2.7 ± 0.5 kcal/mol
→ N[C@H]1OCC[C@@H]1O: barrier 101.8 ± 0.5 kcal/mol, ΔE = -0.6 ± 0.5 kcal/mol